Loss of water: 15 computed examples (gas phase, no zero-point energy; products apart, ions in contact; closed-shell steps only)

(reaction energy; kcal/mol)
- C/C(O)=C(\C)PO → CC(=O)C(C)=P.O: 19.2 ± 0.5
- O=C/C=C/C(O)S → O.O=C/C=C/C=S: 10.7 ± 0.5
- O=C(O)/C=C\C(O)F → O.O=C1C=CC(F)O1: 6.2 ± 0.6
- CC(=O)NC(O)/C=C/C(=O)S(C)=O → CC(=O)/N=C/C=C/C(=O)S(C)=O.O: 21.7 ± 0.9
- CN(O)C1(CBr)NO1 → C=NC1(CBr)NO1.O: -24.2 ± 0.6
- NC(O)C(=O)CCO → N=CC(=O)CCO.O: 15.3 ± 0.6
- CC(=O)C(=O)/C=C/C(N)O → CC(=O)C(=O)C=C=CN.O: 27.7 ± 0.7
- C[C@]1(OCCl)N[C@H]1O → CC1(OCCl)C=N1.O: 21.9 ± 0.6
- NCC(=O)/C=C/C(O)CO → C=C(O)/C=C/C(=O)CN.O: 4.7 ± 0.7
- O=C/C=C/C(O)CCO → C=CC(O)/C=C/C=O.O: 14.1 ± 0.4
- COC(=O)/C=C/C(O)S → COC(=O)C=C=CS.O: 25.6 ± 0.6
- O=C/C=C\C(O)c1ccco1 → O.O=C=C/C=C\c1ccco1: 3.1 ± 0.5
- N#CC(O)/C=C/C(=O)CN → N#CC=C=CC(=O)CN.O: 19.9 ± 0.7
- CC(O)=[N+](C)C → C=C=[N+](C)C.O: 38.1 ± 0.4
- CCCC/N=C/CO → C=C=NCCCC.O: 19.2 ± 0.6